[1,3] hydrogen shift: 8 computed examples (gas phase, electronic energies; closed-shell steps only)

(reaction energy, barrier; kcal/mol)
- CC1(N=O)NP1 → CC1(N[O-])[NH+]=P1: +10.8 ± 2.0, 29.2 ± 0.5
- CC1(Cl)NC=C1C(N)=O → CC1(Cl)NC=C1C(=N)O: +11.1 ± 0.6, 45.7 ± 0.6
- CC(=O)N[C@@H]1O[C@@H]1O → C/C(O)=N\[C@@H]1O[C@@H]1O: +10.0 ± 0.6, 47.5 ± 0.6
- NC(=O)[C@@H]1O[C@@H]1Br → N=C(O)[C@@H]1O[C@@H]1Br: +12.6 ± 0.5, 48.5 ± 0.5
- C[Si](C)(C)[C@@H]1O[C@H]1S(C)(=O)=O → C[Si](C)(C)C1OC1=S(C)(=O)O: +58.4 ± 0.8, 66.5 ± 0.8
- C=CC[C@@H]1O[C@@H]1OC(C)=O → C=CC[C@@H]1O[C@@H]1OC(=C)O: +25.4 ± 0.4, 75.0 ± 0.4
- COC(=O)[C@@H]1O[C@H]1Oc1ccccc1 → CO/C(O)=C1\OC1Oc1ccccc1: +40.2 ± 0.6, 79.2 ± 0.6
- CC1=C2C(N)=C(C)C2OCO1 → CC1=C2C(=N)[C@@H](C)[C@H]2OCO1: -7.4 ± 0.8, 82.2 ± 0.8